Easiest reactions found, calculated (gas phase, electronic energies; products apart; closed-shell steps only; machine-learned potential)

Br[C@@H]1CC[C@H](C2CCC2)C1
  Br.C1=CCC(C2CCC2)C1   energy change +20.5 ± 0.7 kcal/mol   barrier 49.3 ± 0.7 kcal/mol  (loss of hydrogen bromide)
C=C[C@@H]1CC[C@@H](C=O)C1
  C=CC(C=C)C/C=C\O   energy change +25.4 ± 0.4 kcal/mol   barrier 68.2 ± 0.4 kcal/mol
  C=CC(=C)CC/C=C\O   energy change +20.8 ± 0.4 kcal/mol   barrier 68.6 ± 0.4 kcal/mol
  C=CC1CC/C(=C\O)C1   energy change +6.8 ± 0.4 kcal/mol   barrier 73.2 ± 0.4 kcal/mol  ([1,3] hydrogen shift)
  C=CC1CC=CC1.C=O   energy change +30.4 ± 0.4 kcal/mol   barrier 76.3 ± 0.4 kcal/mol  (loss of formaldehyde)
  C=C.O=CC1CC=CC1   energy change +24.5 ± 0.4 kcal/mol   barrier 80.4 ± 0.4 kcal/mol  (loss of ethylene)
  C[C@H]1[C@@H]2CC[C@@H](C=O)[C@H]12   energy change +3.0 ± 0.4 kcal/mol   barrier 82.0 ± 2.0 kcal/mol
N#CC[C@@H]1CC[C@@H](Cl)C1
  Cl.N#CCC1CC=CC1   energy change +18.7 ± 0.6 kcal/mol   barrier 53.4 ± 0.6 kcal/mol  (loss of hydrogen chloride)
  Cl.N#CCC1C=CCC1   energy change +19.0 ± 0.6 kcal/mol   barrier 58.0 ± 0.6 kcal/mol  (loss of hydrogen chloride)
  C=C=N.ClC1CC=CC1   energy change +50.8 ± 0.6 kcal/mol   barrier 73.9 ± 0.7 kcal/mol
  Cl[C@H]1C[C@@H]2C[C]N[C@@H]2C1   energy change +37.4 ± 0.6 kcal/mol   barrier 90.8 ± 0.6 kcal/mol
  N=C=C[C@@H]1CC[C@@H](Cl)C1   energy change +28.2 ± 0.6 kcal/mol   barrier 94.5 ± 0.6 kcal/mol
  N=C1C[C@@H]2CC[C@@]1(Cl)C2   energy change +4.1 ± 0.6 kcal/mol   barrier 96.3 ± 0.7 kcal/mol
C/N=C(\C)C(N)NC
  C=N.CN/C(C)=C\N   energy change +22.2 ± 0.6 kcal/mol   barrier 51.5 ± 0.6 kcal/mol
  C/N=C/C(C)=N/C.N   energy change +8.1 ± 0.6 kcal/mol   barrier 54.5 ± 0.6 kcal/mol  (loss of ammonia)
  C/N=C\C(C)=N\C.N   energy change +16.7 ± 0.6 kcal/mol   barrier 57.2 ± 0.6 kcal/mol  (loss of ammonia)
  C/N=C(\C)C=N.CN   energy change +15.1 ± 0.6 kcal/mol   barrier 58.8 ± 0.6 kcal/mol  (loss of methylamine)
  CN/C(C)=C(\N)NC   energy change +2.2 ± 0.6 kcal/mol   barrier 72.2 ± 0.6 kcal/mol  ([1,3] hydrogen shift)
  C=N/C(C)=C\NC.N   energy change +17.6 ± 0.6 kcal/mol   barrier 80.8 ± 0.6 kcal/mol  (loss of ammonia)